Calculated start, saddle point and product (gas phase, no zero-point energy; ±0.03 eV)

CCOC(Cl)C#COC → CC=O.COC=C=CCl (loss of acetaldehyde)

18
reactant, positions in Å
C 1.59 -1.63 -1.47
C 1.31 -1.80 0.00
O 1.91 -0.80 0.83
C 1.39 0.47 0.81
Cl 2.15 1.50 -0.52
C -0.05 0.55 0.69
C -1.25 0.63 0.60
O -2.55 0.68 0.50
C -3.06 2.02 0.51
H 1.20 -2.50 -2.00
H 1.11 -0.74 -1.87
H 2.66 -1.56 -1.66
H 0.23 -1.81 0.20
H 1.73 -2.73 0.38
H 1.75 0.96 1.71
H -2.61 2.60 -0.29
H -2.86 2.49 1.47
H -4.13 1.93 0.36

18
transition state, 1.82 eV above the reactant
C 1.27 -1.36 -1.43
C 1.21 -1.44 0.06
O 1.87 -0.61 0.81
C 1.48 0.95 0.88
Cl 2.36 1.77 -0.43
C 0.07 1.09 0.83
C -0.75 0.15 0.51
O -2.06 0.01 0.29
C -2.77 1.24 0.36
H 0.56 -2.06 -1.87
H 1.06 -0.35 -1.78
H 2.28 -1.63 -1.76
H -0.20 -0.90 0.33
H 1.02 -2.39 0.55
H 1.98 1.18 1.81
H -2.39 1.93 -0.39
H -2.66 1.68 1.35
H -3.81 1.00 0.16

18
product, -0.34 eV relative to the reactant
C 1.26 -1.83 -1.43
C 1.04 -2.90 -0.41
O 0.82 -2.70 0.77
C 1.25 2.02 0.64
Cl 1.95 2.29 -0.95
C 0.28 1.18 0.83
C -0.66 0.27 1.01
O -1.99 0.48 0.91
C -2.36 1.81 0.59
H 0.41 -1.82 -2.11
H 1.35 -0.85 -0.96
H 2.15 -2.05 -2.01
H -0.40 -0.75 1.26
H 1.09 -3.93 -0.79
H 1.71 2.62 1.40
H -1.89 2.11 -0.35
H -2.04 2.49 1.38
H -3.44 1.81 0.49

Changing bonds at start, saddle and product (Å; atoms numbered as listed): C2–H13 1.09, 1.53, 3.08; O3–C4 1.37, 1.60, 4.74; C7–H13 2.89, 1.20, 1.08